Calculated barriers for different R in [R]C(Cl)CO (loss of formaldehyde) (electronic energies, gas phase; closed-shell steps only; lowest routes found; machine-learned potential)

R = acetoxy: CC(=O)OC(Cl)CO → C=O.CC(=O)OCCl

barrier, kJ/mol
OCC(Cl)c1ccc(F)cc1 → C=O.Fc1ccc(CCl)cc1: 404 ± 3
OCC(Cl)c1ccc(Cl)cc1 → C=O.ClCc1ccc(Cl)cc1: 405 ± 3
O=CC(Cl)CO → C=O.O=CCCl: 405 ± 2
CC(=O)C(Cl)CO → C=O.CC(=O)CCl: 404 ± 2
OCC(Cl)CF → C=O.FCCCl: 419 ± 2
OCC(O)Cl → C=O.OCCl: 448 ± 2
CC#CC(Cl)CO → C=O.CC#CCCl: 407 ± 2
OCC(Cl)C1CC1 → C=O.ClCC1CC1: 414 ± 2
C#CC(Cl)CO → C#CCCl.C=O: 410 ± 2
CP(C)C(Cl)CO → C=O.CP(C)CCl: 404 ± 2
OCC(Cl)Cc1ccccc1 → C=O.ClCCc1ccccc1: 413 ± 3
COC(=O)C(Cl)CO → C=O.COC(=O)CCl: 409 ± 2
OCC(Cl)CCl → C=O.ClCCCl: 421 ± 2
C=CC(Cl)CO → C=CCCl.C=O: 404 ± 2
NC(=O)C(Cl)CO → C=O.NC(=O)CCl: 408 ± 2
CCC(Cl)CO → C=O.CCCCl: 409 ± 2
OC[C@@H](Cl)[C@@H]1CO1 → C=O.ClCC1CO1: 412 ± 2
CC(C)C(Cl)CO → C=O.CC(C)CCl: 404 ± 2
N#Cc1ccc(C(Cl)CO)cc1 → C=O.N#Cc1ccc(CCl)cc1: 404 ± 4
OCC(Cl)C(F)F → C=O.FC(F)CCl: 419 ± 2
OCC(Cl)CO → C=O.OCCCl: 416 ± 2
CN(C)C(Cl)CO → C=O.CN(C)CCl: 411 ± 2
CC(Cl)CO → C=O.CCCl: 412 ± 2
OCC(Cl)C1CCC1 → C=O.ClCC1CCC1: 413 ± 2
C=CCC(Cl)CO → C=CCCCl.C=O: 410 ± 2
CC(=O)OC(Cl)CO → C=O.CC(=O)OCCl: 425 ± 2
COc1ccc(C(Cl)CO)cc1 → C=O.COc1ccc(CCl)cc1: 404 ± 4
OCCCl → C=O.CCl: 384 ± 8
N#CC(Cl)CO → C=O.N#CCCl: 408 ± 2
OCC(Cl)OC(F)(F)F → C=O.FC(F)(F)OCCl: 427 ± 3
OCCC(Cl)CO → C=O.OCCCCl: 404 ± 2
O=C(O)CC(Cl)CO → C=O.O=C(O)CCCl: 420 ± 2
COC(Cl)CO → C=O.COCCl: 448 ± 2
OCC(Cl)B(O)O → C=O.OB(O)CCl: 398 ± 2
C[Si](C)(C)C(Cl)CO → C=O.C[Si](C)(C)CCl: 381 ± 2
OCC(Cl)Oc1ccccc1 → C=O.ClCOc1ccccc1: 427 ± 3
Cc1ccc(C(Cl)CO)cc1 → C=O.Cc1ccc(CCl)cc1: 416 ± 9
CC(C)(C)C(Cl)CO → C=O.CC(C)(C)CCl: 399 ± 2
OCC(Cl)C(F)(F)F → C=O.FC(F)(F)CCl: 416 ± 2